Calculated barriers (gas phase, no zero-point energy; relative to separate molecules; closed-shell steps only)

reaction, barrier (kcal/mol)
C=C/C=C/OC.CS(=O)(=O)CS -> C=CCC(OC)OS(C)(=O)=CS | 54.0 ± 0.9
C=C/C=C/OC.CS(=O)(=O)CS -> COC/C=C\CCS(=O)(=O)CS | 64.5 ± 0.8
C=C/C=C/OC.CS(=O)(=O)CS -> COC=C=CCS(C)(=O)(O)CS | 93.6 ± 0.9
C=C/C=C/OC.CS(=O)(=O)CS -> C=C[C@@H]1O[C@H]1OC.CS(=O)CS | 95.7 ± 0.9
CS(=O)CS.NN -> CS(=O)C[S-].N[NH3+] | 33.7 ± 0.5
BC.FC(F)(F)OCS -> CBOC(F)(F)F.CS | 30.1 ± 0.7
BC.FC(F)(F)OCS -> CBOCS.FC(F)F | 63.0 ± 0.6
C=C1COC(N)N1O -> NC1N=C(CO)CO1 | 48.1 ± 2.1
C=C1COC(N)N1O -> C=C(CO)N(O)C=N | 57.2 ± 0.6
C=C1COC(N)N1O -> NC=O.ON=C1CC1 | 61.5 ± 0.6
C=C1COC(N)N1O -> C/C(COC=N)=N\O | 61.6 ± 0.6
C=C1COC(N)N1O -> C=C(COC=N)NO | 62.1 ± 0.6
C=C=C1C2NN12.NC1(OF)NO1 -> C=C=C1N=[NH+]C1F.[NH-]OC(N)=O | 15.3 ± 0.9
C#CCS.Cl -> C=C(Cl)CS | 37.8 ± 0.4
C#CCS.Cl -> SC/C=C/Cl | 46.7 ± 0.4
Cl/C=N\Cl.OCC1CSC1 -> Cl.Cl/N=C\OCC1CSC1 | 35.9 ± 0.7
Cl/C=N\Cl.OCC1CSC1 -> ClNC(Cl)OCC1CSC1 | 46.5 ± 0.7
Cl/C=N\Cl.OCC1CSC1 -> OC[C@@H]1CS[C@H](Cl)N(Cl)C1 | 59.6 ± 2.1
F.SCC1CC1 -> FCC1CC1.S | 60.5 ± 0.4